Isomers by computed energy, kcal/mol (gas phase, no zero-point energy; best shapes found)

C=NO[C@@]1(CC)CCS[C@H]1O  0.0
C=NO[C@@H]1CCSCO[C@H]1C  11.9 ± 0.8
C=NO/C(=C\C)CCSCO  20.3 ± 0.8

---

N#CN1C=CNC=C1  0.0
N#C[N+]1=CCN=C[CH-]1  25.1 ± 0.8
N#CN1[C@@H]2C=[NH+][CH-][C@@H]21  31.5 ± 0.8

---

CC#CCC(N)=O  0.0
CC#CC(O)C=N  30.4 ± 0.5
CC#C[C@@H]1O[C@H]1N  41.3 ± 0.5

---

NO/C(=C\S)CN=C=NO  0.0
NO/C(=C\S)C/N=C/N=O  6.0 ± 0.7
[NH-]OC(C=[SH+])CN=C=NO  48.9 ± 2.1